Calculated reactions (gas phase, electronic energies; relative to separate molecules; closed-shell steps only; machine-learned potential)

reaction, barrier (kcal/mol)
C[C@@H]1C[C@H]1[C@@H](C)C(=O)Cl>>CC(=C=O)[C@@H]1C[C@H]1C.Cl,46.4 ± 0.6
C[C@@H]1C[C@H]1[C@@H](C)C(=O)Cl>>C[C@@H]1CC(=O)[C@H](C)[C@@H]1Cl,68.1 ± 0.7
C[C@@H]1C[C@H]1[C@@H](C)C(=O)Cl>>C/C(=C(/O)Cl)[C@@H]1C[C@H]1C,79.4 ± 0.6
C[C@@H]1C[C@H]1[C@@H](C)C(=O)Cl>>C=C[C@@H](C)[C@@H](C)C(=O)Cl,80.1 ± 2.1
C[C@@H]1C[C@H]1[C@@H](C)C(=O)Cl>>C/C=C(\O)Cl.CC1C=C1,82.9 ± 0.6
C[C@@H]1C[C@H]1[C@@H](C)C(=O)Cl>>CCC[C@@H]1C[C@H]1C(=O)Cl,85.6 ± 2.1
O=C=C1C/C1=C/F>>C#CC(=C)C(=O)F,64.5 ± 0.5
O=C=C1C/C1=C/F>>O=C=C=C/C=C/F,65.6 ± 0.5
CCSC12C=C([SiH3])BNC1=C2>>CCSC1=CC([SiH3])=[BH-][NH+]=C=C1,10.9 ± 0.8
CCSC12C=C([SiH3])BNC1=C2>>CC=S.[SiH3]C1=CC2=C(C2)NB1,33.7 ± 0.8
CCSC12C=C([SiH3])BNC1=C2>>CC=S.[SiH3]C1=CC2=CC2NB1,39.1 ± 0.8
CCSC12C=C([SiH3])BNC1=C2>>CC=S.[SiH3]C1BNC2=CC2=C1,45.0 ± 0.8
CC#COC(O)(Cl)NC>>CC#COC(=O)NC.Cl,8.8 ± 0.6
CC#COC(O)(Cl)NC>>CC=C=O.CNC(=O)Cl,12.8 ± 0.7
CC#COC(O)(Cl)NC>>CC#CO/C(O)=N/C.Cl,18.7 ± 0.6
CC#COC(O)(Cl)NC>>C/N=C(\O)Cl.CC=C=O,19.8 ± 0.6
C/C=C1\C=C(OC)C1C>>CC=C=C/C(=C/C)OC,43.0 ± 0.4
CN1CC(=O)O1.O=C=C(F)CS>>CN1CC(=O)C(F)(CS)C(=O)O1,33.3 ± 0.9
CN1CC(=O)O1.O=C=C(F)CS>>CN1C=C(O/C(O)=C(/F)CS)O1,35.8 ± 0.8
CN1CC(=O)O1.O=C=C(F)CS>>CN1CC(O)(C(=O)/C(F)=C/S)O1,45.9 ± 0.9